Isomers, calculated energies in eV (gas phase, electronic energies; best shapes found; ±0.019 eV)

isomer,energy
C=CO/C(=N\C)OCC,0.00
C=COC1(OCC)CN1,0.93
C=CO/C(=[NH+]\[CH2-])OCC,2.22

isomer,energy
CC/C(Br)=C\Cl,0.00
CC/C(Cl)=C/Br,0.00
CC/C=C(\Cl)Br,0.15
ClC(Br)C1CC1,0.36

isomer,energy
[SiH3]c1cn[nH]c1,0.00
[SiH3]c1cc[nH]n1,0.09
[SiH2-]C1C=N[NH+]=C1,1.92
[SiH2]=C1C=NNC1,2.02

isomer,energy
C=COC(N)C(=O)C=O,0.00
C[C@H]1OC(=C=O)[C@@H](N)O1,0.00
C=COC(N)C(O)=C=O,0.63
CC(OC#CO)OC=N,1.71